Calculated start, saddle point and product (electronic energies, gas phase; machine-learned potential, ±0.02 eV)

CCO[SiH](F)C(C)=S → C=C(S)[SiH](F)OCC ([1,3] hydrogen shift)

Reactant (Å):
C -0.6 -0.1 -2.9
C -0.6 -0.7 -1.5
O -0.7 0.4 -0.6
Si -0.8 0.4 1.0
F -2.1 -0.4 1.5
C 0.7 -0.3 1.8
C 1.7 0.5 2.6
S 1.0 -1.9 1.5
H 0.3 0.5 -3.1
H -0.5 -0.9 -3.6
H -1.5 0.5 -3.1
H 0.3 -1.2 -1.3
H -1.5 -1.3 -1.4
H -1.0 1.8 1.4
H 2.0 1.3 1.9
H 2.5 -0.1 2.9
H 1.1 1.0 3.4

Transition state (Å), 2.55 eV above it:
C -0.7 -0.2 -2.8
C -0.9 -0.7 -1.4
O -1.0 0.5 -0.5
Si -0.9 0.5 1.1
F -1.9 -0.5 1.7
C 0.9 -0.1 1.6
C 1.8 0.7 2.4
S 1.5 -1.6 1.3
H 0.2 0.4 -2.9
H -0.7 -1.0 -3.5
H -1.5 0.5 -3.1
H -0.1 -1.3 -1.1
H -1.8 -1.2 -1.3
H -1.1 1.8 1.5
H 2.7 0.9 1.9
H 2.3 -0.7 2.5
H 1.4 1.5 3.0

Product (Å), at 0.02 eV:
C -0.7 -0.1 -2.8
C -0.9 -0.6 -1.4
O -1.0 0.5 -0.5
Si -0.8 0.5 1.1
F -1.8 -0.6 1.7
C 0.9 0.0 1.7
C 1.6 0.9 2.3
S 1.5 -1.6 1.3
H 0.2 0.5 -2.9
H -0.7 -1.0 -3.5
H -1.6 0.5 -3.1
H -0.1 -1.3 -1.1
H -1.8 -1.2 -1.3
H -1.1 1.8 1.6
H 2.6 0.8 2.7
H 2.7 -1.4 1.8
H 1.2 1.9 2.5

Changing bonds at start, saddle and product (Å; atoms numbered as listed): C7-H16 1.09, 1.48, 2.69; S8-H16 2.80, 1.70, 1.34